Isomers, calculated energies in kJ/mol (gas phase, electronic energies; best shapes found; from a machine-learned potential, ±3 kJ/mol)

C=C[C@@](C)(C[C@H](N)O)N=C  0
C=C[C@@]1(C)C[C@@H](O)NN1C  35
C=CC(C)(CC=O)N(C)N  75
C=[C-]C1(C)CC(O)N[NH+]1C  279